Computed reactions and their energies (gas phase, no zero-point energy; relative to separate molecules; products apart, ions in contact)

reaction, reaction energy (kcal/mol)
C#[N+][O-].COCBr>>COCO/N=C\Br,-26.2 ± 0.5
C#[N+][O-].COCBr>>C=O.CO/N=C\Br,-11.0 ± 0.5
C#[N+][O-].COCBr>>O/N=C\COCBr,-33.6 ± 0.5
C#[N+][O-].COCBr>>C#N.C[O+]([O-])CBr,51.0 ± 0.5
C#[N+][O-].COCBr>>COCBr.[C-]#[N+]O,14.7 ± 0.5
C#[N+][O-].C=C(C)CBr>>CC1(CBr)CC=NO1,-48.1 ± 0.6
C#[N+][O-].C=C(C)CBr>>CC1(CBr)C=NOC1,-42.5 ± 0.6
C#[N+][O-].C=C(C)CBr>>C=C(CBr)C[N+](=C)[O-],-18.9 ± 0.6
C#[N+][O-].C=C(C)CBr>>C=C(C)CO/N=C\Br,-22.6 ± 0.6
C#[N+][O-].C=C(C)CBr>>C#N.CC1(CBr)CO1,-38.7 ± 0.6
C#[N+][O-].CBr>>O/N=C\CBr,-32.1 ± 0.3
C#[N+][O-].CBr>>CO/N=C\Br,-22.1 ± 0.3
C#[N+][O-].CBr>>CC=[N+]=O.[Br-],19.1 ± 2.0
C#[N+][O-].CS(=O)CBr>>CS(=O)(=CN=O)CBr,9.0 ± 0.6
C#[N+][O-].CS(=O)CBr>>[CH2-][S+](CBr)O/C=N\O,-0.5 ± 0.6
C#[N+][O-].CS(=O)CBr>>C#N.CS(=O)(=O)CBr,-61.9 ± 0.6
C#[N+][O-].CS(=O)CBr>>C=[N+]([O-])O[S+]([CH2-])CBr,35.1 ± 0.6
C#[N+][O-].CSCBr>>C[S+](/C=N\[O-])CBr,10.4 ± 0.5
C#[N+][O-].CSCBr>>CSCO/N=C\Br,-24.1 ± 0.5
C#[N+][O-].CSCBr>>C#N.CS(=O)CBr,-34.5 ± 0.5
C#[N+][O-].CSCBr>>CSC(Br)/C=N\O,-32.2 ± 0.5
C#[N+][O-].FC(F)(F)c1ccc(CBr)cc1>>FC(F)(F)C1=CC=C(CBr)[C@@H]2C=NO[C@H]12,-13.1 ± 1.1
C#[N+][O-].SCBr>>C=S.O/N=C\Br,-6.3 ± 0.4
C#[N+][O-].SCBr>>C#N.O=[SH]CBr,-27.2 ± 0.4
C#[N+][O-].SCBr>>C=[SH+].[O-]/N=C\Br,36.8 ± 2.0
C#[N+][O-].SCBr>>C#N.OSCBr,-41.8 ± 0.4
BrCOc1ccccc1.C#[N+][O-]>>BrCOC1=C[C@@H]2C=NO[C@@H]2C=C1,-12.5 ± 0.9
BrCOc1ccccc1.C#[N+][O-]>>BrCO[C@@]12C=CC=C[C@@H]1C=NO2,-17.1 ± 0.9
BrCOc1ccccc1.C#[N+][O-]>>BrCOC1=CC=C[C@@H]2ON=C[C@H]12,-13.3 ± 0.9
BrCOc1ccccc1.C#[N+][O-]>>[O-][N+]1=C[C@H]2C=C[C@]1(OCBr)C=C2,10.7 ± 0.9
BrCOc1ccccc1.C#[N+][O-]>>[O-][N+]#CC1C=CCC=C1OCBr,8.2 ± 0.9